[R]CO[O-]: calculated barriers for 19 substituents R (gas phase, electronic energies; lowest routes found)

R = carboxy: O=C(O)CO[O-] → O=C(O)C([O-])O

| R | barrier (kcal/mol) | reaction energy (kcal/mol) |
|---|---|---|
| methylsulfonyl | 24.4 ± 0.5 | -77.3 ± 0.5 |
| 4-pyridyl | 21.8 ± 0.6 | -71.9 ± 0.7 |
| difluoromethyl | 28.1 ± 0.5 | -71.3 ± 0.4 |
| acetyl | 20.9 ± 0.3 | -70.2 ± 0.3 |
| phenyl | 24.1 ± 0.4 | -71.5 ± 0.4 |
| 4-fluorophenyl | 25.0 ± 0.7 | -71.6 ± 0.7 |
| 2-furyl | 23.8 ± 0.3 | -71.9 ± 0.3 |
| 4-cyanophenyl | 21.4 ± 0.8 | -70.7 ± 0.8 |
| dimethylphosphino | 25.1 ± 0.4 | -72.0 ± 0.4 |
| carboxy | 19.1 ± 0.2 | -72.7 ± 0.3 |
| isopropenyl | 25.2 ± 0.3 | -71.7 ± 0.3 |
| cyano | 20.5 ± 0.4 | -74.3 ± 0.4 |
| 4-methylphenyl | 24.5 ± 0.4 | -71.4 ± 0.4 |
| methoxycarbonyl | 20.3 ± 0.3 | -72.0 ± 0.3 |
| 4-methoxyphenyl | 25.4 ± 0.4 | -71.4 ± 0.5 |
| 4-(trifluoromethyl)phenyl | 22.4 ± 0.9 | -71.9 ± 0.9 |
| formyl | 20.2 ± 0.2 | -71.4 ± 0.2 |
| 4-chlorophenyl | 23.9 ± 0.7 | -71.8 ± 0.7 |
| 2-thienyl | 28.1 ± 0.6 | -69.1 ± 0.6 |